Calculated reactions, lowest barriers found (electronic energies, gas phase; reactants and products apart; closed-shell steps only; machine-learned potential)

**C=C(P)C(F)=S.NN=C=S**

| product | barrier (kcal/mol) | reaction energy (kcal/mol) |
|---|---|---|
| [NH2+]=NC(=S)C/C(P)=C(\F)[S-] | 24.6 ± 2.1 | 12.5 ± 2.2 |

**COC(CF)C(=N)OCN**

| product | barrier (kcal/mol) | reaction energy (kcal/mol) |
|---|---|---|
| C=N.COC(CF)C(N)=O | 34.8 ± 0.7 | 2.5 ± 0.7 |
| C=O.COC(C#N)CF.N | 41.0 ± 0.7 | 27.8 ± 0.7 |
| C=O.COC(CF)C(=N)N | 52.2 ± 0.7 | 14.3 ± 0.7 |
| COC(C#N)CF.NCO | 64.0 ± 0.7 | 13.2 ± 0.7 |
| C=C(OC)C(=N)OCN.F | 69.4 ± 0.7 | 7.2 ± 0.7 |
| CO/C(CF)=C(/N)OCN | 73.6 ± 0.7 | 13.2 ± 0.7 |

**CP(C)(=O)CC1CCC1**

| product | barrier (kcal/mol) | reaction energy (kcal/mol) |
|---|---|---|
| C=P(C)(O)CC1CCC1 | 57.4 ± 0.6 | 36.5 ± 0.6 |
| CP(C)(O)=CC1CCC1 | 58.3 ± 0.6 | 37.3 ± 0.6 |
| C=C.C=CCP(C)(C)=O | 66.3 ± 2.1 | 22.1 ± 0.6 |
| CP1(C)(O)CC12CCC2 | 73.6 ± 0.6 | 58.8 ± 0.6 |
| C1=CCC1.C=P(C)(C)O | 84.5 ± 0.7 | 63.7 ± 0.6 |
| CP12(C)CC1CCCO2 | 85.5 ± 0.7 | 47.4 ± 0.6 |
| C=P(C)(C)OC1CCC1 | 95.3 ± 0.6 | 42.8 ± 0.6 |
| C=[P+](C)[O-].CC1CCC1 | 100.1 ± 0.6 | 45.0 ± 0.6 |
| C[PH]1(C)CC2CCC2O1 | 115.3 ± 0.7 | 45.2 ± 0.6 |

**CC1=CCN1O.NC(N)(N)CO**

| product | barrier (kcal/mol) | reaction energy (kcal/mol) |
|---|---|---|
| CC1=[N+]([O-])CC1.NC(N)(N)CO | 36.2 ± 0.8 | -11.3 ± 0.8 |
| C[C@@]1([C@H](O)C(N)(N)N)CCN1O | 75.1 ± 0.9 | -30.9 ± 0.8 |

**NCNC(S)Cl**

| product | barrier (kcal/mol) | reaction energy (kcal/mol) |
|---|---|---|
| Cl.NCNC=S | 16.1 ± 0.4 | 0.3 ± 0.4 |
| Cl.NC/N=C\S | 18.6 ± 0.4 | 11.1 ± 0.4 |
| NC[NH2+]C([S-])Cl | 33.5 ± 0.4 | 17.4 ± 0.4 |
| NC/N=C\Cl.S | 45.0 ± 0.4 | 13.8 ± 0.4 |
| C=NC(S)Cl.N | 49.8 ± 0.4 | 16.9 ± 0.4 |

**C[C@@H]1CCN=N[C@H]1N**

| product | barrier (kcal/mol) | reaction energy (kcal/mol) |
|---|---|---|
| CC1C=NN=CC1.N | 44.7 ± 0.6 | 8.8 ± 0.6 |
| CC(C=N)CCN=N | 53.7 ± 0.6 | 12.8 ± 0.6 |
| C=CC.C=N/N=C\N | 64.0 ± 0.6 | 22.6 ± 0.6 |
| CC1CC[N-]N1C=[NH2+] | 66.8 ± 2.1 | 12.4 ± 0.6 |
| C[C@@H]1CCNN2N[C@@H]12 | 87.8 ± 0.6 | 31.4 ± 0.6 |

**C[C@@H]1N[C@@H]1[C@@H]1CCCO1**

| product | barrier (kcal/mol) | reaction energy (kcal/mol) |
|---|---|---|
| C/C=N/CC1CCCO1 | 70.7 ± 0.6 | -13.0 ± 0.6 |

**C[C@@H](S)[C@](C)(N)[C@@H](C)CCO**

| product | barrier (kcal/mol) | reaction energy (kcal/mol) |
|---|---|---|
| C=C[C@](C)(N)[C@@H](C)CCO.S | 67.5 ± 0.8 | 21.2 ± 0.8 |
| C=O.CC(C)[C@@](C)(N)[C@@H](C)S | 95.0 ± 0.8 | 16.7 ± 0.8 |
| CC(=N)C(C)CCO.CCS | 97.1 ± 0.8 | 12.8 ± 0.8 |
| CC(=N)C(C)S.CCCCO | 100.9 ± 0.8 | 12.4 ± 0.8 |